Loss of hydrogen fluoride: 6 computed examples (gas phase, electronic energies; products apart, ions in contact; closed-shell steps only)

reaction energy, barrier in kJ/mol
NN1C[C@H](F)[C@@](S)(Cl)C1 → F.NN1C=CC(S)(Cl)C1: +28 ± 3, 263 ± 3
CO[C@](N)(F)C[C@H](F)Br → COC(=N)CC(F)Br.F: +41 ± 3, 158 ± 3
OCC(=CF)CO → F.OCC1=COC1: +113 ± 2, 343 ± 2
CC(F)(C#CO)CO → C/C(C#CO)=C\O.F: +40 ± 2, 253 ± 2
C[C@]1(F)C[C@]1(N)[SiH2]O → CC1=CC1(N)[SiH2]O.F: +142 ± 2, 305 ± 2
CC([OH2+])F → C=C[OH2+].F: +36 ± 1, 333 ± 1